Computed reactions, easiest found (gas phase, no zero-point energy; reactants and products apart; closed-shell steps only; from a machine-learned potential)

Reactions of CC1(NN)C=N1.FC1C2=C1N2

| product | reaction energy (kcal/mol) | barrier (kcal/mol) | kind |
|---|---|---|---|
| C[C@]1(N[NH2+][C@]23N[C-]2[C@@H]3F)C=N1 | -11.7 ± 0.8 | 13.4 ± 0.8 | addition |


Reactions of CC(O)C1=C(O)CCCC1

| product | reaction energy (kcal/mol) | barrier (kcal/mol) | kind |
|---|---|---|---|
| C.O=CC1=C(O)CCCC1 | 0.7 ± 0.4 | 79.7 ± 0.4 | loss of methane |
| C=CC[C@H](O)C(=C)[C@H](C)O | 27.8 ± 0.4 | 90.5 ± 0.4 |  |
| C=CC[C@H](O)C(=C)[C@@H](C)O | 30.1 ± 0.4 | 91.6 ± 0.4 |  |
| CCCCC(=C=O)C(C)O | 18.8 ± 0.4 | 92.1 ± 0.4 |  |